Addition: 25 computed examples (electronic energies, gas phase; relative to separate molecules; closed-shell steps only)

barrier in kcal/mol
ONC(S)PCl.SC1C=NCO1>>S[C@H]1OCN[C@H]1ON[C@@H](S)PCl  40 ± 1
C=C1PC1=N.O=CC1COC1>>CC1=[PH]=C1NC(=O)C1COC1  41 ± 1
Brc1ccccc1.C=CC=C>>C/C=C\Cc1ccccc1Br  45 ± 1
C=CCc1ccccc1.N>>C=CC[C@H]1C=CC=C[C@@H]1N  74 ± 1
CBC.Cc1ccccc1>>CBC[C@@H]1C=C[C@@H](C)C=C1  68 ± 1
CS(=O)c1ccccc1.N>>CS(=O)C1=CCC(N)C=C1  69 ± 1
C=CCc1ccccc1.N>>C=CCC1=CC(N)CC=C1  71 ± 1
C#N.C=C(C)c1ccccc1>>CC(C)=C1C=CC=CC1C#N  50 ± 1
C=CC(=C)C.c1ccccc1>>C=CC(=C)CC1C=CC=CC1  53 ± 1
C=[N+](C)[O-].OCc1ccccc1>>CN(O)Cc1ccccc1CO  37 ± 1
C=C/C=C/OC.N#Cc1ccccc1>>COC=C=CCC1C=C(C#N)C=CC1  67 ± 1
C=P.FC(F)(F)c1ccccc1>>C=PC1C=C(C(F)(F)F)C=CC1  44 ± 1
C=CCc1ccccc1.CO>>COCCCc1ccccc1  57 ± 1
C=CCC1NS1.N#CC(=O)Cl>>N=C(C/C=C/C1NS1)C(=O)Cl  28 ± 1
B.c1ccc(Oc2ccccc2)cc1>>B[C@@H]1C=C[C@@H](Oc2ccccc2)C=C1  32 ± 1
C=CO.Fc1ccccc1>>O=CC[C@H]1C=CC=C[C@@H]1F  53 ± 1
Br.CC#Cc1ccccc1>>CC=C=C1C=CC=CC1Br  33 ± 1
Br.c1ccc(-c2ccccc2)cc1>>BrC1C=CC=C/C1=C1/C=CC=CC1  49 ± 2
CN.CS(=O)c1ccccc1>>C[S+](OCN)C1=C[CH-]C=CC1  78 ± 2
C=COC.Nc1ccccc1>>CO[C@H](C)[C@@H]1C=CC=CC1=N  42 ± 1
Nc1ccccc1.c1ccoc1>>NC1=CC(c2ccoc2)C=CC1  67 ± 1
S.c1ccc(-c2ccco2)cc1>>SC1(c2ccco2)C=CCC=C1  51 ± 1
O=Cc1ccccc1.c1ccoc1>>O=C(c1ccccc1)C1C=CCO1  52 ± 1
C#N.FC(F)(F)c1ccccc1>>N=CC1C=C=CC=C1C(F)(F)F  103 ± 1
C=CO.Sc1ccccc1>>C[C@H](O)[C@@H]1C=CC=CC1=S  23 ± 1